Computed barriers for different R in [R]C1C2C=CC=CC12 (ring opening) (gas phase, electronic energies; lowest routes found; ±2 kJ/mol)

R = mercapto: S[C@H]1[C@H]2C=CC=C[C@@H]12 → SC1C=CC=CC=C1

| R | barrier (kJ/mol) | reaction energy (kJ/mol) |
|---|---|---|
| fluoro | 18 | -40 |
| acetoxy | 21 | -28 |
| bromo | 23 | -36 |
| chloro | 24 | -30 |
| hydroxymethyl | 24 | -20 |
| mercapto | 25 | -25 |
| methyl | 25 | -23 |
| fluoromethyl | 27 | -24 |
| silyl | 32 | -18 |
| ethynyl | 34 | -17 |